Lowest calculated barriers found (electronic energies, gas phase; products apart; machine-learned potential, ±0.7 kcal/mol)

**CCC(N)(O)CC(C)(C)C**
1. CCC(=O)CC(C)(C)C.N; energy change 2.8 kcal/mol, barrier 39.0 kcal/mol
2. CCC(=N)CC(C)(C)C.O; energy change 8.1 kcal/mol, barrier 53.4 kcal/mol
3. CC.CC(C)(C)CC(=N)O; energy change 4.4 kcal/mol, barrier 96.5 kcal/mol
4. CC(C)(C)C.CCC(=N)O; energy change 3.7 kcal/mol, barrier 97.3 kcal/mol

---

**CP(C)CC(N)(O)CN**
1. CP(C)CC(=O)CN.N; energy change 8.8 kcal/mol, barrier 36.9 kcal/mol
2. CP(C)CC(=N)CN.O; energy change 13.9 kcal/mol, barrier 53.0 kcal/mol
3. CP(C)C/C(N)=C/N.O; energy change 16.0 kcal/mol, barrier 57.4 kcal/mol
4. CP(C)C.NCC(N)=O; energy change -1.2 kcal/mol, barrier 77.4 kcal/mol

---

**CC(=O)OC(N)(O)CC#N**
1. CC(=O)O.N#CCC(N)=O; energy change -2.4 kcal/mol, barrier 11.1 kcal/mol
2. CC(=O)O.N#CCC(=N)O; energy change 10.0 kcal/mol, barrier 25.8 kcal/mol
3. CC(=O)OC(=O)CC#N.N; energy change 12.5 kcal/mol, barrier 40.5 kcal/mol
4. C=C=N.CC(=O)OC(N)=O; energy change 29.0 kcal/mol, barrier 50.1 kcal/mol